Calculated relative energies of isomers, kJ/mol (electronic energies, gas phase; best shapes found; from a machine-learned potential, ±2 kJ/mol)

isomer,energy
CC(=C=CC#N)C#N,0
CC(=C=N)C#CC#N,87
CC1(C#CC#N)C=N1,166
N=C=C=C1CC1=C=N,300

isomer,energy
C=NC=C=NSC,0
CN=C=C=NSC,56
C=N[C]/C=N/SC,70